Substituent effects on [R]CC(C)OC(=O)COC(F)(F)F, computed (gas phase, no zero-point energy; products apart; closed-shell steps only; lowest routes found; machine-learned potential, ±0.9 kcal/mol)

R = formyl: CC(CC=O)OC(=O)COC(F)(F)F → CC(O)CC=O.O=C=COC(F)(F)F

| R | barrier (kcal/mol) | reaction energy (kcal/mol) |
|---|---|---|
| propargyl | 77.7 | +52.5 |
| chloro | 78.2 | +49.8 |
| mercapto | 78.3 | +50.2 |
| ethyl | 78.3 | +53.0 |
| formyl | 79.2 | +49.7 |
| H | 82.7 | +53.1 |